Calculated start, saddle point and product (gas phase, electronic energies; from a machine-learned potential, ±0.6 kcal/mol)

CC1=CC[C@@]2(C[C@H]2O)O1 → CC(=O)/C=C\[C@H]1C[C@H]1O

19
reactant, positions in Å
C 2.46 0.01 -1.24
C 1.35 -0.17 -0.27
C 1.21 -0.96 0.79
C -0.11 -0.66 1.46
C -0.75 0.23 0.42
C -1.88 1.18 0.63
C -2.05 -0.04 -0.26
O -2.14 0.13 -1.63
O 0.27 0.67 -0.49
H 2.80 1.04 -1.24
H 2.12 -0.24 -2.25
H 3.29 -0.64 -0.98
H 1.95 -1.66 1.14
H -0.71 -1.55 1.64
H 0.03 -0.15 2.41
H -1.82 2.12 0.11
H -2.35 1.19 1.60
H -2.66 -0.86 0.10
H -1.25 0.37 -1.93

19
transition state, 69.7 kcal/mol above the reactant
C 2.61 -0.47 -1.54
C 1.33 -0.23 -0.78
C 1.23 -0.70 0.54
C 0.18 -0.20 1.38
C -1.05 0.29 0.85
C -2.27 1.04 1.15
C -2.18 0.11 -0.06
O -2.15 0.61 -1.34
O 0.45 0.48 -1.34
H 3.12 0.48 -1.69
H 2.37 -0.88 -2.52
H 3.28 -1.15 -1.01
H 2.06 -1.21 1.00
H -0.59 -1.04 1.61
H 0.44 0.19 2.36
H -2.20 2.11 0.96
H -2.91 0.76 1.97
H -2.73 -0.82 0.05
H -1.20 0.62 -1.58

19
product, -1.5 kcal/mol relative to the reactant
C 2.40 -1.23 -1.56
C 1.18 -0.47 -1.09
C 1.32 0.20 0.23
C 0.35 0.36 1.14
C -1.05 -0.13 1.06
C -2.16 0.78 1.55
C -2.05 0.47 0.10
O -1.64 1.49 -0.74
O 0.18 -0.41 -1.77
H 3.20 -0.52 -1.76
H 2.16 -1.78 -2.47
H 2.74 -1.91 -0.78
H 2.32 0.53 0.48
H -1.17 -1.19 1.26
H 0.63 0.85 2.06
H -1.86 1.78 1.83
H -2.97 0.35 2.12
H -2.77 -0.22 -0.32
H -1.02 1.08 -1.36

Bond lengths, start to saddle to product (Å; atoms in order): C4–H14 1.09, 1.17, 2.17; C5–O9 1.43, 2.66, 3.10; C5–H14 2.16, 1.60, 1.08


FC1=C(Br)CC=NO1 → C#N.C=C(Br)C(=O)F (retro-[4+2] cycloaddition)

11
reactant, positions in Å
F 2.62 -0.89 0.16
C 1.43 -0.38 -0.04
C 0.33 -0.76 0.60
Br 0.38 -2.13 1.88
C -0.97 -0.09 0.31
C -0.76 0.87 -0.81
N 0.32 1.20 -1.41
O 1.51 0.59 -0.98
H -1.74 -0.82 0.04
H -1.35 0.44 1.19
H -1.62 1.39 -1.21

11
transition state, 12.3 kcal/mol above the reactant
F 2.61 -0.85 0.26
C 1.49 -0.14 0.25
C 0.32 -0.66 0.75
Br 0.18 -2.45 1.28
C -0.86 0.13 0.43
C -0.83 0.46 -1.11
N 0.14 0.89 -1.74
O 1.47 0.97 -0.33
H -1.79 -0.36 0.69
H -0.82 1.12 0.89
H -1.76 0.31 -1.65

11
product, -32.5 kcal/mol relative to the reactant
F 1.93 -0.84 -0.23
C 1.30 0.16 0.41
C -0.02 -0.24 0.94
Br -0.58 -2.03 0.73
C -0.79 0.66 1.55
C -0.44 -0.56 -2.61
N -0.42 0.52 -2.21
O 1.81 1.22 0.53
H -1.76 0.41 1.94
H -0.42 1.67 1.64
H -0.45 -1.57 -2.96

Bond lengths, start to saddle to product (Å; atoms in order): C5–C6 1.50, 1.57, 4.35; N7–O8 1.41, 1.94, 3.60


CO[C@@](C)(F)[C@H](C)N → C=C(OC)C(C)N.F (loss of hydrogen fluoride)

20
reactant, positions in Å
C -0.04 -1.55 -1.92
O 0.14 -1.09 -0.59
C -0.44 0.12 -0.29
C -0.07 1.24 -1.24
F -1.84 -0.02 -0.38
C -0.15 0.45 1.17
C 1.34 0.59 1.43
N -0.68 -0.60 2.02
H -1.09 -1.56 -2.20
H 0.34 -2.57 -1.93
H 0.53 -0.95 -2.63
H -0.43 2.19 -0.85
H -0.53 1.07 -2.21
H 1.01 1.29 -1.36
H -0.64 1.42 1.34
H 1.51 0.81 2.49
H 1.77 1.41 0.85
H 1.85 -0.33 1.18
H -1.68 -0.70 1.86
H -0.56 -0.35 2.99

20
transition state, 46.1 kcal/mol above the reactant
C -0.41 -1.41 -1.98
O 0.04 -1.06 -0.66
C 0.02 0.17 -0.31
C -0.23 1.26 -1.21
F -2.26 0.35 -0.07
C 0.26 0.42 1.15
C 1.76 0.31 1.42
N -0.47 -0.57 1.92
H -1.42 -1.02 -2.11
H -0.40 -2.49 -2.00
H 0.27 -1.02 -2.74
H -1.39 1.15 -0.92
H -0.05 1.09 -2.26
H 0.14 2.21 -0.83
H -0.06 1.45 1.32
H 1.95 0.52 2.47
H 2.33 1.03 0.82
H 2.11 -0.69 1.20
H -1.45 -0.48 1.64
H -0.39 -0.35 2.90

20
product, +12.3 kcal/mol relative to the reactant
C 0.03 -1.39 -2.09
O 0.27 -1.06 -0.73
C 0.09 0.22 -0.39
C -0.29 1.21 -1.22
F -2.96 0.79 0.07
C 0.34 0.46 1.08
C 1.77 0.10 1.44
N -0.57 -0.36 1.87
H -1.00 -1.19 -2.35
H 0.23 -2.46 -2.17
H 0.70 -0.84 -2.75
H -2.15 0.85 -0.39
H -0.44 1.07 -2.28
H -0.37 2.21 -0.83
H 0.20 1.54 1.24
H 1.95 0.30 2.50
H 2.48 0.69 0.86
H 1.95 -0.96 1.26
H -1.53 -0.06 1.74
H -0.35 -0.26 2.86

Changing bonds at start, saddle and product (Å; atoms numbered as listed): C3–F5 1.41, 2.30, 3.13; C4–H12 1.09, 1.20, 2.07; F5–H12 2.66, 1.47, 0.93